Calculated reactions, lowest barriers found (gas phase, electronic energies; relative to separate molecules; closed-shell steps only; ±0.8 kcal/mol)

CC1NNCS1.OC1=CCSS1

| product | reaction energy (kcal/mol) | barrier (kcal/mol) |
|---|---|---|
| C[C@@H]1SCNN1[C@@]1(O)CCSS1 | -22.8 | 50.4 |